Isomers by computed energy, kJ/mol (gas phase, no zero-point energy; best shapes found; ±3 kJ/mol)

NC1(C(=O)Br)CN1 < C=[NH+]/C(N)=C(\[O-])Br < O[C@]1(Br)N[C@]12CN2
0, 13, 168

---

C#CCCC(=N)OCS(C)(=O)=O < C=C1CC1C(=N)OCS(C)(=O)=O < C#CCC/N=C/OCS(C)(=O)=O < C=C=CNC(=C)OCS(C)(=O)=O < C#CCCC(=[NH2+])OC=S(C)(=O)[O-] < C#CCCC1(N)OCS(=C)(=O)O1
0, 22, 50, 61, 154, 174

---

CC(=O)CSCC(C)=O < CC(=O)CS/C=C(/C)O < C=C1CSCC(C)(O)O1 < C=C(O)CSCC(C)=O
0, 24, 25, 37

---

O=C1CCOC/C1=C\C=S < O=C1CCOCC12C=CS2 < C=CC(=O)C1(CO)C=CS1
0, 13, 58

---

COCOC(=N)CS(C)(=O)=O < COCO/C(N)=C/S(C)(=O)=O < COCOC(=N)C=S(C)(=O)O < C=S(=O)(O)CC(=N)OCOC < C=S(C)(=O)OC(=N)OCOC
0, 7, 165, 192, 207

---

BC1COCC1=N < [BH2-]1[NH2+]C2COC=C12 ≈ N[C@]12[BH2-][C@H]1C=[O+]C2 < [BH2-]1C2COCC=[N+]12 < B[C@]12COC[C@H]1N2 < B=C1COCCN1 < B=CCOCC=N < BC1=NC1COC
0, 6, 6, 11, 47, 144, 150, 156